Calculated barriers (gas phase, electronic energies; relative to separate molecules; closed-shell steps only)

Reactions of C=CCOC=N.Cc1c[nH]ooo1
- C[C@@H](COC=N)[C@]1(C)C=NOOO1: barrier 127 ± 4 kJ/mol  (addition)

* * *

Reactions of C=N[C@@]1(O)SC[C@H]1C
- C=NC(=O)C(C)CS: barrier 157 ± 2 kJ/mol
- C=NC(=O)SCCC: barrier 347 ± 2 kJ/mol

* * *

Reactions of FCCC#CCl.N/C=C(/O)P
- NC(C(=O)P)/C(=C/Cl)CCF: barrier 94 ± 3 kJ/mol  (addition)
- N=CC(O)(P)/C(=C/Cl)CCF: barrier 104 ± 3 kJ/mol  (addition)

* * *

Reactions of CC[Si](O)(CC)COC
- CC[Si]([O-])(CC)[O+](C)C: barrier 281 ± 3 kJ/mol
- CC.CC[Si](=O)COC: barrier 285 ± 3 kJ/mol  (loss of ethane)
- C=C.CC[SiH](O)COC: barrier 361 ± 3 kJ/mol  (loss of ethylene)
- C/C=[Si](\O)COC.CC: barrier 397 ± 3 kJ/mol  (loss of ethane)

* * *

Reactions of C/N=C(/O)CC1(C)CCS1
- CNC(=O)CC1(C)CCS1: barrier 135 ± 3 kJ/mol  ([1,3] hydrogen shift)

* * *

Reactions of C/[O+]=C/C=C=NC(C)(C)C
- C/[O+]=C/CC#N.C=C(C)C: barrier 209 ± 3 kJ/mol
- C=CC#[N+]C(C)(C)C.C=O: barrier 335 ± 3 kJ/mol  (loss of formaldehyde)
- C/[O+]=C/C#CNC(C)(C)C: barrier 431 ± 3 kJ/mol

* * *

Reactions of C/N=C1\CCCCC1C
- C=CCC(C)C(=C)NC: barrier 293 ± 3 kJ/mol
- C=NC(=C)C(C)CCC: barrier 390 ± 3 kJ/mol

* * *

Reactions of C[C@@H]1C=C(S)C[C@H]1C
- C[C@@H]1CC(=S)C[C@H]1C: barrier 213 ± 2 kJ/mol
- C[C@@H]1[C@H]2S[C@H]2C[C@H]1C: barrier 225 ± 9 kJ/mol
- CC(C)C(C)C=C=S: barrier 307 ± 2 kJ/mol
- C.CC1C=CC(S)=C1: barrier 331 ± 2 kJ/mol  (loss of methane)
- C[C@@H]1C[C@H](S)[C@H]2C[C@H]21: barrier 363 ± 2 kJ/mol